Computed reactions and their energies (gas phase, no zero-point energy; products apart; ±1.8 kJ/mol)

BCC(O)CO

| product | reaction energy (kJ/mol) |
|---|---|
| B/C=C/CO.O | 44 |
| B/C=C\CO.O | 55 |